Easiest reactions found, calculated (gas phase, no zero-point energy; products apart)

# CC(=S)C(Cl)CCl

| product | barrier (kcal/mol) | reaction energy (kcal/mol) |
|---|---|---|
| C/C(=C/CCl)SCl | 54 ± 2 | 5 ± 1 |
| C/C(S)=C(\Cl)CCl | 56 ± 1 | 2 ± 1 |
| CC(=S)/C=C/Cl.Cl | 60 ± 1 | 14 ± 1 |
| C=C(S)C(Cl)CCl | 61 ± 1 | 4 ± 1 |
| C=C(Cl)C(C)=S.Cl | 63 ± 1 | 17 ± 1 |
| CC(=S)C(C)(Cl)Cl | 77 ± 1 | 1 ± 1 |